Loss of bromide, calculated barrier (gas phase, no zero-point energy; closed-shell steps only; from a machine-learned potential, ±0.5 kcal/mol)

(barrier; kcal/mol)
NC(N)C(=O)C(O)Br → NC([NH3+])C(=O)C=O.[Br-]: 9.0
CCC(C)(Br)C(N)(N)C[SiH3] → CC[C@@]1(C)[NH2+][C@]1(N)C[SiH3].[Br-]: 35.7
OCN1CNC1Br → C=[N+](C=N)CO.[Br-]: 47.5
OCN1CNC1Br → OC[NH+]1C=NC1.[Br-]: 75.5